Calculated reactions and barriers (gas phase, no zero-point energy; products apart; from a machine-learned potential, ±0.6 kcal/mol)

OCO[C@H:1]([Cl:2])[C@H:3](S)Cl>>OCO/[CH:1]=[C:3](\S)Cl.[ClH:2]
broken C1–Cl2, C3–H4; formed Cl2–H4
barrier 40.6 kcal/mol; ΔE = 20.9 kcal/mol

OCO[C@H](Cl)[C@H:1]([SH:2])[Cl:3]>>OCOC(Cl)[CH:1]=[S:2].[ClH:3]
broken C1–Cl3, S2–H4; formed Cl3–H4
barrier 48.6 kcal/mol; ΔE = 18.6 kcal/mol

S[C@H](Cl)[C@@H](Cl)[O:3][CH2:2][OH:1]>>S[C@H](Cl)[C@@H](Cl)[OH:3].[O:1]=[CH2:2]
broken O1–H4, C2–O3; formed O3–H4
barrier 53.1 kcal/mol; ΔE = 17.5 kcal/mol

OCO[C@H:1](Cl)[C@H:2](S)[Cl:3]>>OCO/[C:1](Cl)=[CH:2]\S.[ClH:3]
broken C1–H4, C2–Cl3; formed Cl3–H4
barrier 54.5 kcal/mol; ΔE = 17.9 kcal/mol

OCO[C@H:1]([Cl:2])[C@@H:3](Cl)[SH:4]>>OCO[CH:1]([CH:3](Cl)[Cl:2])[SH:4]
broken C1–Cl2, C3–S4; formed C1–S4, Cl2–C3
barrier 56.0 kcal/mol; ΔE = 4.0 kcal/mol